Computed reactant, transition state and product (gas phase, electronic energies; ±0.02 eV)

CCS[C@]1(N)C[C@@H]1O → C=C(N)C=O.CCS

19
reactant, positions in Å
C -1.702 -2.422 0.542
C -0.532 -1.455 0.608
S -0.506 -0.425 -0.880
C 0.806 0.718 -0.447
N 2.175 0.330 -0.605
C 0.533 1.675 0.700
C 0.497 2.167 -0.716
O -0.692 2.578 -1.305
H -1.635 -3.059 -0.339
H -2.646 -1.882 0.501
H -1.710 -3.062 1.423
H -0.614 -0.800 1.474
H 0.411 -1.998 0.674
H 2.339 -0.024 -1.538
H 2.422 -0.399 0.051
H 1.375 1.940 1.322
H -0.421 1.582 1.198
H 1.333 2.755 -1.061
H -1.339 1.875 -1.175

19
transition state, 1.94 eV above the reactant
C -2.126 -2.103 0.443
C -0.757 -1.439 0.408
S -0.413 -0.652 -1.183
C 1.154 0.935 -0.267
N 2.447 0.619 -0.672
C 0.892 1.220 1.076
C 0.541 2.103 -0.856
O -0.717 2.140 -1.058
H -2.193 -2.886 -0.310
H -2.912 -1.378 0.242
H -2.306 -2.551 1.421
H -0.675 -0.678 1.190
H 0.023 -2.177 0.595
H 2.458 0.201 -1.589
H 2.909 0.006 -0.016
H 1.680 1.140 1.811
H -0.083 1.556 1.386
H 1.153 2.954 -1.136
H -0.979 1.084 -1.054

19
product, -0.12 eV relative to the reactant
C -1.813 -2.185 0.071
C -0.417 -1.671 -0.228
S -0.248 -0.983 -1.900
C 1.066 1.525 0.421
N 2.242 0.925 -0.028
C 0.679 1.656 1.698
C 0.265 2.156 -0.664
O -0.863 2.571 -0.524
H -2.114 -2.938 -0.655
H -2.536 -1.372 0.039
H -1.846 -2.625 1.068
H -0.110 -0.917 0.493
H 0.311 -2.481 -0.196
H 2.111 0.377 -0.866
H 2.732 0.402 0.678
H 1.244 1.226 2.513
H -0.206 2.230 1.918
H 0.782 2.227 -1.636
H -1.182 -0.033 -1.772

Changing bonds at start, saddle and product (Å; atoms numbered as listed): S3–C4 1.79, 2.41, 3.66; C6–C7 1.50, 2.15, 2.45; O8–H19 0.96, 1.09, 2.91; S3–H19 2.46, 1.83, 1.34